Computed reactions, easiest found (electronic energies, gas phase; relative to separate molecules; ±0.8 kcal/mol)

product, reaction energy, barrier (kcal/mol)

# CNC.O=C1C=C(B(O)O)C(=O)O1
C[NH+](C)C1C(=O)OC(=O)C1=[B-](O)O	-3.9	1.3  (addition)
CN(C)C1(O)OC(=O)C=C1B(O)O	-8.9	34.0  (addition)
# CNC.O=C1C=C(Cl)C(=O)O1
C[NH+](C)C1C(=O)OC([O-])=C1Cl	8.1	9.5  (addition)
CN(C)C(=O)/C=C(/Cl)C(=O)O	-16.1	9.8
CN(C)C1(O)OC(=O)C=C1Cl	-10.5	24.6  (addition)
CN(C)[C@@H]1C(=O)OC(=O)[C@H]1Cl	-16.8	30.1  (addition)
C=C(Cl)C(=O)OC(=O)N(C)C	-14.0	51.2
# CNC.NCC1=CC(=O)OC1=O
CN(C)C1(O)OC(=O)C=C1CN	-6.8	28.5  (addition)
CN(C)C1(CN)CC(=O)OC1=O	-15.2	32.1  (addition)
C=C(CN)C(=O)OC(=O)N(C)C	-10.5	59.9
# CNC.O=C1C=C(F)C(=O)O1
CN(C)C(=O)/C=C(/F)C(=O)O	-19.0	10.3
C=C(F)C(=O)OC(=O)N(C)C	-16.0	50.4
CN(C)C1(F)C=C(O)OC1=O	-6.3	54.0  (addition)
CN(C)C1C(=O)OC(O)=C1F	6.0	59.3  (addition)
CNC(=O)/C=C(/F)C(=O)OC	-16.7	68.1